Lowest calculated barriers found (electronic energies, gas phase; reactants and products apart; from a machine-learned potential)

reaction, barrier, reaction energy (kcal/mol)
C#[N+][O-].Cl[SiH2]Cc1ccccc1>>Cl/C=N\O[SiH2]Cc1ccccc1  27.9 ± 0.8  -22.1 ± 0.8
C#[N+][O-].C=C[SiH2]Cl>>Cl[SiH2]C1CC=NO1  8.5 ± 0.6  -42.4 ± 0.5
C#[N+][O-].C=C[SiH2]Cl>>Cl[SiH2]C1C=NOC1  10.0 ± 0.5  -43.7 ± 0.5
C#[N+][O-].C=C[SiH2]Cl>>C=C[SiH2]O/N=C\Cl  27.1 ± 0.5  -22.1 ± 0.5
C#[N+][O-].C=C[SiH2]Cl>>[CH]N1CC([SiH2]Cl)O1  56.0 ± 2.1  +21.5 ± 0.5
C#[N+][O-].FC(F)(F)[SiH2]Cl>>C=NO[SiH](Cl)C(F)(F)F  17.6 ± 0.7  -60.7 ± 0.6
C#[N+][O-].FC(F)(F)[SiH2]Cl>>FC(F)(F)[SiH2]O/N=C\Cl  20.5 ± 0.7  -22.6 ± 0.6
C#[N+][O-].FC(F)(F)[SiH2]Cl>>O/N=C\[SiH](Cl)C(F)(F)F  25.9 ± 0.7  -39.3 ± 0.6
C#[N+][O-].FC(F)(F)[SiH2]Cl>>FC(F)(F)/C=N\O[SiH2]Cl  48.6 ± 0.7  -58.0 ± 0.6
C#[N+][O-].FC(F)(F)[SiH2]Cl>>[H][H].[O-][N+]#C[SiH](Cl)C(F)(F)F  53.5 ± 0.6  -9.2 ± 0.6
C#[N+][O-].FC(F)(F)O[SiH2]Cl>>C=NO[SiH](Cl)OC(F)(F)F  18.0 ± 0.7  -64.0 ± 0.7
C#[N+][O-].FC(F)(F)O[SiH2]Cl>>FC(F)(F)O[SiH2]O/N=C\Cl  18.5 ± 0.7  -25.7 ± 0.7
C#[N+][O-].FC(F)(F)O[SiH2]Cl>>O/N=C\[SiH](Cl)OC(F)(F)F  28.9 ± 0.7  -40.1 ± 0.7
C#[N+][O-].FC(F)(F)O[SiH2]Cl>>O=NC(Cl)[SiH2]OC(F)(F)F  43.8 ± 0.7  +15.5 ± 0.7
C#[N+][O-].FC(F)(F)O[SiH2]Cl>>F/C=N\O[SiH2]Cl.O=C(F)F  48.1 ± 0.7  -12.0 ± 0.7
C#[N+][O-].FC(F)(F)O[SiH2]Cl>>[H][H].[O-][N+]#C[SiH](Cl)OC(F)(F)F  53.0 ± 0.7  -10.9 ± 0.7
C#[N+][O-].FC(F)(F)O[SiH2]Cl>>C#N.FC(F)(F)OO[SiH2]Cl  54.6 ± 0.8  +16.3 ± 0.7